Computed barriers and reaction energies (gas phase, electronic energies; relative to separate molecules; machine-learned potential)

reactant: CC(O)(O)[C:4]#[CH:3].C[P:1]1[C@H](N)[C@H:2]1Cl
product: CC(O)(O)[C:4]1=[CH:3][C@H:2](Cl)[C@@H](N)[P:1]1C
bonds: broken P1–C2; formed P1–C4, C2–C3
barrier: 205 ± 9 kJ/mol
reaction energy: -277 ± 4 kJ/mol